Computed activation energies (electronic energies, gas phase; relative to separate molecules; closed-shell steps only)

reactant: CN[SiH]1C=NC(OC)=C1F
product: CN[Si]1=C(F)C(OC)=NC1
barrier: 35.7 ± 0.7 kcal/mol

reactant: CN[SiH]1C=NC(OC)=C1F
product: COC1=C(F)[SiH]2C([N-]1)[NH+]2C
barrier: 40.0 ± 0.7 kcal/mol

reactant: CN[SiH]1C=NC(OC)=C1F
product: CN[Si]1=CN=C(OC)C1F
barrier: 45.2 ± 0.8 kcal/mol

reactant: CN[SiH]1C=NC(OC)=C1F
product: CN[SiH]1[C]NC(OC)=C1F
barrier: 84.0 ± 0.7 kcal/mol

reactant: CN[SiH]1C=NC(OC)=C1F
product: CN[Si]1=C=C(OC)N=C1.F
barrier: 92.0 ± 0.7 kcal/mol


reactant: CC1N=C=CCC1(C)C
product: C#C/N=C\C.C=C(C)C
barrier: 50.1 ± 0.7 kcal/mol

reactant: CC1N=C=CCC1(C)C
product: [C-]#[N+]C(C)C(C)(C)C=C
barrier: 56.1 ± 2.1 kcal/mol


reactant: C=NC/C=C(\N)OC1=C(C)C1
product: C=NCC=C=N.CC1=C(O)C1
barrier: 63.9 ± 0.8 kcal/mol

reactant: C=NC/C=C(\N)OC1=C(C)C1
product: C=NCCC(=N)OC1=C(C)C1
barrier: 66.5 ± 0.8 kcal/mol


reactant: CNNC(C)Br.O=CC(O)CO
product: C[C@@H](Br)NN(C)[C@@H](O)[C@H](O)CO
barrier: 28.3 ± 0.9 kcal/mol